Computed reactions, easiest found (electronic energies, gas phase; reactants and products apart; closed-shell steps only; from a machine-learned potential)

reaction, barrier, reaction energy (kcal/mol)
CC(=O)CF.CPNC(C)O -> CPN[C@H](C)O[C@](C)(O)CF | 32.9 ± 0.8 | -11.6 ± 0.8
CC(=O)CF.CPNC(C)O -> CC(O)NPOC(C)(C)CF | 61.1 ± 0.8 | -25.8 ± 0.8
CC(=O)CF.CPNC(C)O -> CF.CPNC(C)OC(C)=O | 72.8 ± 0.8 | -12.6 ± 0.8
CC(=O)CF.CPNC(C)O -> CC(=O)CO.C[CH-][NH+]=[PH](C)F | 77.2 ± 0.8 | 25.2 ± 0.8
FC(F)[C@H]1CC[C@H](Br)C1 -> Br.FC(F)C1C=CCC1 | 51.4 ± 0.7 | 20.9 ± 0.7
FC(F)[C@H]1CC[C@H](Br)C1 -> Br.FC(F)C1CC=CC1 | 51.5 ± 0.6 | 20.7 ± 0.7
FC(F)[C@H]1CC[C@H](Br)C1 -> FC(F)[C@H]1CCC[C@@H]1Br | 65.9 ± 0.6 | 1.2 ± 0.6
FC(F)[C@H]1CC[C@H](Br)C1 -> F.F/C=C1/CCC(Br)C1 | 70.0 ± 0.6 | 21.4 ± 0.6
FC(F)[C@H]1CC[C@H](Br)C1 -> F[C@H]1CC[C@H](Br)C[C@H]1F | 95.9 ± 0.6 | 0.3 ± 0.6
C/C(F)=C(\C)S.NOC1=CCP1 -> CC(=S)[C@](C)(F)[C@@]1(ON)CCP1 | 22.8 ± 0.8 | -25.6 ± 0.8
C/C(F)=C(\C)S.NOC1=CCP1 -> CC(=S)[C@](C)(F)[C@H]1CP[C@@H]1ON | 28.0 ± 0.8 | -26.1 ± 0.8
C/C(F)=C(\C)S.NOC1=CCP1 -> C/C(F)=C(\C)SC1(ON)CCP1 | 38.9 ± 0.9 | -21.8 ± 0.8
C=C[C@H](CC)[C@H](C)N=O -> C/C=N/OC/C=C\CC | 34.8 ± 0.6 | -6.3 ± 0.6
C=C[C@H](CC)[C@H](C)N=O -> C/C=C/CC.C=CN=O | 52.0 ± 0.6 | 23.0 ± 0.6
C=C[C@H](CC)[C@H](C)N=O -> C=CC(CC)/C(C)=N\O | 67.6 ± 0.6 | -17.1 ± 0.6
C#CC=C=CCl.NPF -> C#C/C=C/C(Cl)P(N)F | 20.9 ± 0.6 | -47.3 ± 0.6
C#CC=C=CCl.NPF -> C=C(C=C=CCl)P(N)F | 33.1 ± 0.6 | -46.7 ± 0.6
CCN(C)C(=C=O)OC -> CCN(C)C(=O)C(C)=O | 42.0 ± 0.6 | -57.6 ± 0.6
CCN(C)C(=C=O)OC -> C/N=C(\C=O)OC.C=C | 44.9 ± 0.7 | -4.3 ± 0.6
CCN(C)C(=C=O)OC -> C=O.CCN(C)C#CO | 58.8 ± 0.7 | 32.1 ± 0.6
C=C(CF)C(C)(O)NN -> C=C(CF)[C-](C)[NH+]=N.O | 51.0 ± 0.6 | 21.5 ± 0.6
C=C(CF)C(C)(O)NN -> C=C(CF)/C(C)=N\N.O | 57.4 ± 0.7 | 5.5 ± 0.6
C=C(CF)C(C)(O)NN -> C=CCF.CC(=O)NN | 67.3 ± 0.6 | -1.2 ± 0.6
C=C(CF)C(C)(O)NN -> C=C(CF)C(C)=O.NN | 73.2 ± 0.6 | 12.6 ± 0.6
O=C1CCPO1 -> O=CCCP=O | 56.0 ± 0.4 | 16.7 ± 0.4
O=C1CCPO1 -> O=C=CCPO | 71.8 ± 0.4 | 30.1 ± 0.4
O=C1CCPO1 -> OC1=CCPO1 | 76.7 ± 0.4 | 21.5 ± 0.4
O=C1CCPO1 -> OC12CCP1O2 | 82.4 ± 0.5 | 37.6 ± 0.4
O=C1CCPO1 -> O=C(O)CC=P | 84.1 ± 0.4 | 23.9 ± 0.4
N=C(O)N/C=C/C(N)S -> N=C(O)N/C=C/C([NH3+])[S-] | 29.6 ± 0.6 | 19.3 ± 0.6
N=C(O)N/C=C/C(N)S -> N=C/C=C/NC(=N)O.S | 32.4 ± 0.6 | 10.3 ± 0.6
N=C(O)N/C=C/C(N)S -> NC(=O)N/C=C/C(N)S | 34.8 ± 0.6 | -15.7 ± 0.6
N=C(O)N/C=C/C(N)S -> N/C=C/C(N)S.N=C=O | 44.8 ± 0.7 | 5.9 ± 0.6
N=C(O)N/C=C/C(N)S -> N=C=N/C=C/C(N)S.O | 59.8 ± 0.6 | 23.9 ± 0.6
N=C(O)N/C=C/C(N)S -> N#CN/C=C/C(N)S.O | 72.2 ± 0.6 | 19.9 ± 0.6
CC[C@H]1CC[C@@H](S)C1 -> CCC(CC)CC=S | 72.8 ± 0.6 | 15.0 ± 0.6
CC[C@H]1CC[C@@H](S)C1 -> CCC(C)CCC=S | 75.5 ± 0.6 | 14.5 ± 0.6
C=NC(=C=O)C(=C)C -> C=C(C)C1=NCC1=O | 24.6 ± 0.6 | -8.2 ± 0.6
C=NC(=C=O)C(=C)C -> C#[N+]/C(=C/[O-])C(=C)C | 44.0 ± 0.6 | 17.2 ± 0.6
C=CNC(N)(F)COC -> C=CNC(=N)COC.F | 28.8 ± 0.6 | 8.9 ± 0.6
C=CNC(N)(F)COC -> C=C/N=C(\N)COC.F | 29.2 ± 0.6 | 8.6 ± 0.6
C=CNC(N)(F)COC -> CC=N.COCC(=N)F | 51.0 ± 0.7 | 15.6 ± 0.6
C=CNC(N)(F)COC -> C=C/N=C(/F)COC.N | 57.0 ± 0.6 | 20.6 ± 0.6
C=CNC(N)(F)COC -> C=CN.COCC(=N)F | 58.2 ± 0.7 | 18.6 ± 0.6